Easiest reactions found, calculated (gas phase, electronic energies; relative to separate molecules; ±4 kJ/mol)

C=C/C=C/OC.N=C=NCC(=O)O
→ COC1C=CCN(CC(=O)O)C1=N: ΔE = -133 kJ/mol; barrier 149 kJ/mol

C=C/C=C/OC.N=C=NCOC(F)(F)F
→ COC1C=CC/C(=N/COC(F)(F)F)N1: ΔE = -161 kJ/mol; barrier 123 kJ/mol
→ C=CCC(OC)N(C#N)COC(F)(F)F: ΔE = -91 kJ/mol; barrier 128 kJ/mol
→ COC1C=CCN/C1=N/COC(F)(F)F: ΔE = -122 kJ/mol; barrier 154 kJ/mol
→ C=CCC(OC)C(=N)/N=C/OC(F)(F)F: ΔE = -95 kJ/mol; barrier 173 kJ/mol

C=C/C=C/OC.CSCN=C=N
→ CO/C=C/CCN(C#N)CSC: ΔE = -83 kJ/mol; barrier 168 kJ/mol

C=C/C=C/OC.N=C=NCCF
→ COC1C=CCC(=N)N1CCF: ΔE = -154 kJ/mol; barrier 123 kJ/mol

C=C/C=C/OC.N=C=NCB(O)O
→ CO/C=C/C(C)N(C#N)CB(O)O: ΔE = -74 kJ/mol; barrier 113 kJ/mol

C=CC(=C)OC.CC(C)CN=C=N
→ C=C(CCC(=N)/N=C/C(C)C)OC: ΔE = -94 kJ/mol; barrier 144 kJ/mol